Calculated start, saddle point and product (gas phase, no zero-point energy; ±0.5 kcal/mol)

C=CN(O)C(C)F → CC(F)/N=C\CO ([1,3] shift of a group)

Start (Å)
C 2.108 -0.487 -1.023
C 1.356 0.594 -0.812
N 0.257 0.683 0.064
O -0.693 1.580 -0.514
C -0.394 -0.577 0.382
C -1.748 -0.400 1.009
F 0.434 -1.207 1.295
H 2.961 -0.403 -1.678
H 1.931 -1.432 -0.536
H 1.576 1.539 -1.283
H -0.807 2.244 0.170
H -0.428 -1.229 -0.498
H -1.680 0.280 1.856
H -2.087 -1.370 1.362
H -2.461 -0.013 0.288

Saddle point (Å), 51 kcal/mol above the start
C 1.578 -0.286 -1.471
C 1.441 0.725 -0.535
N 0.524 0.782 0.418
O -0.745 0.623 -1.476
C -0.099 -0.451 0.866
C -1.423 -0.176 1.521
F 0.776 -0.954 1.827
H 2.269 -0.158 -2.292
H 1.049 -1.221 -1.403
H 2.002 1.639 -0.685
H -1.637 0.816 -1.815
H -0.182 -1.212 0.094
H -1.297 0.593 2.279
H -1.799 -1.086 1.981
H -2.134 0.169 0.776

Product (Å), -32 kcal/mol from the start
C 0.784 0.022 -1.617
C 1.245 0.810 -0.412
N 0.957 0.591 0.805
O -0.635 0.059 -1.678
C 0.079 -0.495 1.148
C -1.287 0.029 1.511
F 0.633 -1.103 2.263
H 1.224 0.462 -2.513
H 1.145 -1.008 -1.531
H 1.907 1.650 -0.608
H -0.912 -0.408 -2.468
H 0.023 -1.271 0.381
H -1.183 0.792 2.279
H -1.899 -0.786 1.891
H -1.760 0.457 0.630

Bond lengths, start to saddle to product (Å; atoms in order): N3–O4 1.43, 2.29, 3.00; C1–O4 3.52, 2.50, 1.42